Computed reactions and their energies (gas phase, no zero-point energy; reactants and products apart; closed-shell steps only; machine-learned potential)

NN1CC=CC(O)=C1O

| product | reaction energy (kcal/mol) | kind |
|---|---|---|
| NN1C=CC=C(O)C1O | -6 ± 1 | [1,5] hydrogen shift |
| [NH-][N+]1=C(O)C(O)=CCC1 | 3 ± 1 | [1,4] hydrogen shift |
| [NH3+]N1CC=CC([O-])=C1O | 46 ± 1 |  |
| NN1[C@H]2CC=C(O)[C@]21O | 13 ± 1 |  |

C#CC(OCC=C)=C(C)C

| product | reaction energy (kcal/mol) | kind |
|---|---|---|
| C#CC(=O)C(C)(C)CC=C | -17 ± 1 | [3,3] sigmatropic shift |

C=CC(CO)OC=N

| product | reaction energy (kcal/mol) | kind |
|---|---|---|
| O=CNC/C=C/CO | -14 ± 1 | [3,3] sigmatropic shift |
| C/C=C\OC=N.C=O | 19 ± 1 | loss of formaldehyde |
| C=C/C=C\O.NC=O | -2 ± 1 |  |
| C#N.C=CC(O)CO | 12 ± 1 | loss of hydrogen cyanide |
| C=C=CCO.NC=O | 16 ± 1 |  |
| C[C@H]1OC[C@H]1OC=N | 7 ± 1 |  |

C=C(C)COC(=O)OC.O=CO

| product | reaction energy (kcal/mol) | kind |
|---|---|---|
| C=C(COC(=O)OC)CC(O)O | -2 ± 1 | addition |

C[C@@H](F)[C@H](C)N=S

| product | reaction energy (kcal/mol) | kind |
|---|---|---|
| C/C=N/S.C=CF | 12 ± 2 |  |
| C/C(=N/S)C(C)F | -18 ± 2 | [1,3] hydrogen shift |
| C/C=C(/C)N=S.F | 7 ± 2 | loss of hydrogen fluoride |
| C/C(=N\S)C(C)F | -19 ± 2 | [1,3] hydrogen shift |
| C=CC(C)N=S.F | 17 ± 2 | loss of hydrogen fluoride |

CO[C@H](O)[C@@](C)(SN)SP

| product | reaction energy (kcal/mol) | kind |
|---|---|---|
| CC(C=O)(SN)SP.CO | 13 ± 1 | loss of methanol |
| C=C(SN)C(O)OC.PS | 25 ± 1 |  |

COC(=O)OC.c1cc[nH]c1

| product | reaction energy (kcal/mol) | kind |
|---|---|---|
| COC(O)(OC)n1cccc1 | 7 ± 1 | addition |
| COC(O)(OC)C1C=CN=C1 | 25 ± 1 | addition |
| COC(=O)OCC1C=CCN1 | 3 ± 1 | addition |
| COC(O)(OC)c1ccc[nH]1 | 5 ± 1 | addition |
| COC(O)(OC)c1cc[nH]c1 | 7 ± 1 | addition |

C#N.COC(=O)OCc1ccncc1

| product | reaction energy (kcal/mol) | kind |
|---|---|---|
| COC(=O)OCC1=C[C@H]2C=N[C@@H]1C=N2 | 15 ± 1 | [4+2] cycloaddition |
| C=NC1C=NC=C/C1=C/OC(=O)OC | 27 ± 1 | addition |